Calculated start, saddle point and product (gas phase, electronic energies; machine-learned potential, ±0.6 kcal/mol)

CN/C(NO)=C(/C)C=O → C/N=C(NO)/C(C)=C\O ([1,5] hydrogen shift)

19
reactant, positions in Å
C -1.434 -0.784 -2.138
N -1.170 -0.555 -0.738
C -0.055 -0.004 -0.233
N 0.850 0.508 -1.172
O 2.198 0.172 -0.888
C 0.137 0.141 1.133
C 1.296 0.904 1.715
C -0.858 -0.363 2.020
O -1.918 -0.932 1.714
H -2.396 -1.282 -2.219
H -0.684 -1.434 -2.596
H -1.491 0.147 -2.705
H -1.829 -0.841 -0.009
H 0.677 0.148 -2.098
H 2.609 1.023 -0.718
H 1.076 1.146 2.755
H 2.233 0.351 1.694
H 1.450 1.853 1.195
H -0.642 -0.206 3.089

19
transition state, 5 kcal/mol above the reactant
C -1.462 -0.768 -2.101
N -1.166 -0.555 -0.703
C -0.043 -0.024 -0.287
N 0.871 0.456 -1.226
O 2.226 0.216 -0.895
C 0.154 0.147 1.120
C 1.327 0.867 1.724
C -0.862 -0.308 1.937
O -1.952 -0.869 1.533
H -2.410 -1.294 -2.175
H -0.703 -1.386 -2.592
H -1.553 0.172 -2.649
H -1.807 -0.824 0.333
H 0.729 0.048 -2.138
H 2.593 1.097 -0.791
H 1.125 1.045 2.780
H 2.257 0.308 1.650
H 1.483 1.845 1.262
H -0.756 -0.180 3.015

19
product, 1 kcal/mol relative to the reactant
C -1.394 -0.710 -2.183
N -1.194 -0.539 -0.757
C -0.086 -0.039 -0.315
N 0.891 0.452 -1.195
O 2.214 0.062 -0.851
C 0.110 0.146 1.121
C 1.269 0.924 1.681
C -0.831 -0.323 1.977
O -1.951 -0.962 1.654
H -2.326 -1.246 -2.341
H -0.594 -1.294 -2.651
H -1.469 0.249 -2.700
H -1.969 -0.961 0.656
H 0.747 0.110 -2.135
H 2.665 0.898 -0.714
H 1.078 1.152 2.728
H 2.209 0.380 1.621
H 1.394 1.875 1.160
H -0.713 -0.182 3.044

Bond lengths, start to saddle to product (Å; atoms in order): N2–H13 1.02, 1.25, 1.67; O9–H13 1.73, 1.21, 1.00


C=C1C2=CC1(CC)CC=NO2 → C=C=C1C=C(CC)CC=NO1 (ring opening)

22
reactant, positions in Å
C 0.924 2.022 0.684
C 0.016 1.162 0.243
C -1.354 1.172 -0.288
C -1.574 -0.150 -0.101
C -0.052 -0.353 0.021
C 0.591 -1.339 0.969
C 0.026 -1.236 2.376
C 0.355 -0.484 -1.456
C -0.241 0.549 -2.434
N -1.079 1.533 -2.474
O -1.794 1.959 -1.311
H 0.719 3.083 0.704
H 1.885 1.683 1.044
H -2.357 -0.810 -0.443
H 1.670 -1.163 0.981
H 0.445 -2.350 0.579
H -1.046 -1.432 2.373
H 0.500 -1.953 3.045
H 0.178 -0.237 2.784
H 1.440 -0.417 -1.570
H 0.064 -1.466 -1.843
H 0.159 0.423 -3.435

22
transition state, 29 kcal/mol above the reactant
C 0.951 2.253 0.784
C -0.003 1.596 0.159
C -1.241 1.331 -0.368
C -1.473 -0.015 -0.009
C -0.139 -0.481 -0.048
C 0.453 -1.519 0.864
C -0.141 -1.490 2.262
C 0.491 -0.378 -1.428
C -0.174 0.491 -2.498
N -1.061 1.418 -2.620
O -1.720 1.963 -1.487
H 0.747 3.197 1.270
H 1.957 1.857 0.836
H -2.383 -0.505 0.302
H 1.533 -1.361 0.904
H 0.316 -2.507 0.408
H -1.209 -1.705 2.239
H 0.336 -2.227 2.906
H -0.010 -0.505 2.709
H 1.548 -0.095 -1.382
H 0.487 -1.385 -1.864
H 0.210 0.265 -3.489

22
product, -17 kcal/mol relative to the reactant
C 0.445 3.763 0.991
C 0.007 2.698 0.374
C -0.484 1.624 -0.196
C -0.554 0.306 0.462
C 0.105 -0.729 -0.067
C 0.110 -2.123 0.482
C -0.658 -2.312 1.777
C 0.895 -0.471 -1.327
C 0.008 -0.000 -2.448
N -0.858 0.938 -2.517
O -1.099 1.799 -1.445
H -0.227 4.399 1.552
H 1.489 4.044 0.954
H -1.134 0.217 1.370
H 1.153 -2.426 0.618
H -0.287 -2.791 -0.288
H -1.711 -2.061 1.652
H -0.599 -3.348 2.107
H -0.253 -1.685 2.570
H 1.671 0.273 -1.130
H 1.396 -1.379 -1.657
H 0.058 -0.539 -3.386

Changing bonds at start, saddle and product (Å; atoms numbered as listed): C2–C5 1.53, 2.09, 3.46


COC(=S)/C(O)=N\N → CO/C(S)=C(\O)N=N ([1,5] hydrogen shift)

14
reactant, positions in Å
C 1.965 -0.634 0.144
O 1.132 -0.988 -0.976
C -0.029 -0.365 -1.134
S -1.074 -0.793 -2.302
C -0.355 0.741 -0.187
O 0.426 1.837 -0.368
N -1.244 0.740 0.717
N -1.993 -0.423 0.908
H 1.372 -0.571 1.054
H 2.463 0.311 -0.050
H 2.684 -1.440 0.224
H 0.102 2.501 0.253
H -2.824 -0.153 1.411
H -2.260 -0.839 0.020

14
transition state, 21 kcal/mol above the reactant
C 2.300 -0.425 -0.404
O 1.146 -0.577 -1.244
C -0.078 -0.423 -0.721
S -1.235 -1.482 -1.415
C -0.394 0.513 0.247
O 0.581 1.385 0.671
N -1.585 0.719 0.851
N -2.618 0.044 0.517
H 2.099 -0.829 0.587
H 2.588 0.617 -0.322
H 3.078 -1.003 -0.891
H 0.148 1.951 1.318
H -3.399 0.349 1.094
H -2.264 -0.914 -0.574

14
product, 20 kcal/mol relative to the reactant
C 2.275 -0.475 -0.389
O 1.141 -0.510 -1.267
C -0.087 -0.384 -0.725
S -1.178 -1.536 -1.423
C -0.399 0.555 0.219
O 0.574 1.447 0.596
N -1.576 0.771 0.890
N -2.620 0.113 0.603
H 2.023 -0.932 0.565
H 2.607 0.545 -0.230
H 3.042 -1.056 -0.889
H 0.161 2.000 1.267
H -3.349 0.447 1.234
H -2.250 -1.059 -0.740

Bond lengths, start to saddle to product (Å; atoms in order): N8–H14 1.02, 1.49, 1.82; S4–H14 2.61, 1.45, 1.36